[R]c1ccccn1 with hydrogen bromide (addition): calculated barriers for 12 substituents R (gas phase, no zero-point energy; relative to separate molecules; lowest routes found; ±0.8 kcal/mol)

R = chloro: Br.Clc1ccccn1 → ClC1(Br)CC=CC=N1

barrier, reaction energy (kcal/mol)
R = methylthio, 37, 15
R = isopropyl, 42, 12
R = dimethylphosphino, 42, 12
R = dihydroxyboryl, 42, 14
R = chloromethyl, 45, 12
R = methylsulfinyl, 45, 13
R = 2-hydroxyethyl, 45, 13
R = carbamoyl, 47, 15
R = chloro, 48, 16
R = bromo, 48, 16
R = difluoromethyl, 51, 14
R = cyano, 51, 17